Computed reactions, easiest found (electronic energies, gas phase; relative to separate molecules; machine-learned potential)

reactant: CC(=O)O/C=C/CCl.O=[O+][O-]
product: CC(=O)O[C@@H]1OOO[C@H]1CCl
barrier: 3.9 ± 0.9 kcal/mol
reaction energy: -60.2 ± 1.1 kcal/mol

reactant: O=[O+][O-].OCC/C=C/CCl
product: OCC[C@@H]1OOO[C@H]1CCl
barrier: 4.6 ± 1.2 kcal/mol
reaction energy: -57.9 ± 1.4 kcal/mol

reactant: O=[O+][O-].OCC/C=C/CCl
product: OCC/C(=C/CCl)OOO
barrier: 30.8 ± 2.3 kcal/mol
reaction energy: -48.3 ± 1.3 kcal/mol

reactant: O=C(O)C/C=C/CCl.O=[O+][O-]
product: O=C(O)C[C@@H]1OOO[C@H]1CCl
barrier: 4.1 ± 1.1 kcal/mol
reaction energy: -58.4 ± 1.2 kcal/mol

reactant: ClC/C=C/C1CC1.O=[O+][O-]
product: ClC[C@@H]1OOO[C@H]1C1CC1
barrier: 3.6 ± 0.9 kcal/mol
reaction energy: -55.6 ± 1.1 kcal/mol